Calculated reaction path (electronic energies, gas phase; ±3 kJ/mol)

COC[OH+]Cc1ccc(Cl)cc1 → C[OH+]COCc1ccc(Cl)cc1 ([1,3] hydrogen shift)

Reactant (Å):
C -0.24 0.22 -1.19
O -0.69 -0.87 -0.24
C 0.67 1.12 -0.44
C 0.16 2.19 0.29
C 1.02 3.01 1.02
C 2.38 2.74 1.01
Cl 3.44 3.75 1.91
C 2.91 1.67 0.28
C 2.05 0.87 -0.45
H -1.17 0.69 -1.49
H 0.24 -0.29 -2.02
H 0.04 -1.07 0.38
H -0.90 2.40 0.28
H 0.64 3.85 1.58
H 3.97 1.50 0.28
H 2.45 0.05 -1.04
C -1.20 -2.20 -0.87
O -1.40 -3.07 0.12
C -2.66 -2.92 0.81
H -0.38 -2.53 -1.51
H -2.08 -1.86 -1.41
H -2.67 -2.00 1.38
H -2.73 -3.78 1.47
H -3.48 -2.94 0.09

Transition state (Å), 99 kJ/mol above it:
C -0.11 0.27 -1.39
O -1.07 -0.45 -0.51
C 0.80 1.05 -0.51
C 0.33 2.18 0.16
C 1.17 2.89 1.00
C 2.49 2.49 1.15
Cl 3.54 3.38 2.18
C 2.98 1.38 0.47
C 2.13 0.66 -0.36
H -0.72 0.89 -2.03
H 0.42 -0.48 -1.97
H -0.77 -1.37 0.29
H -0.70 2.50 0.04
H 0.81 3.76 1.54
H 4.02 1.09 0.59
H 2.51 -0.21 -0.89
C -1.79 -1.57 -1.02
O -1.34 -2.44 0.04
C -2.36 -2.95 0.96
H -1.41 -1.92 -1.98
H -2.86 -1.42 -1.00
H -2.97 -2.13 1.32
H -1.81 -3.42 1.76
H -2.95 -3.68 0.42

Product (Å), at -17 kJ/mol:
C -0.74 0.38 -1.90
O -1.74 -0.49 -1.29
C 0.29 0.79 -0.89
C -0.03 1.75 0.08
C 0.87 2.06 1.09
C 2.10 1.39 1.14
Cl 3.20 1.76 2.41
C 2.44 0.45 0.18
C 1.53 0.16 -0.84
H -1.32 1.22 -2.26
H -0.29 -0.15 -2.74
H 0.15 -0.99 0.39
H -0.98 2.27 0.04
H 0.64 2.80 1.84
H 3.41 -0.03 0.22
H 1.81 -0.55 -1.60
C -1.29 -1.69 -0.91
O -0.60 -1.62 0.48
C -1.49 -1.19 1.58
H -0.49 -2.11 -1.51
H -2.10 -2.38 -0.72
H -1.95 -0.24 1.31
H -0.86 -1.11 2.46
H -2.22 -1.98 1.69

Changing bonds at start, saddle and product (Å; atoms numbered as listed): O2–H12 0.97, 1.26, 2.58; H12–O18 2.47, 1.23, 0.98


CC[C@](O)(OC)[C@H](Cl)Br → CCC(=O)C(Cl)Br.CO (loss of methanol)

Reactant (Å):
C -1.21 1.09 -1.48
C -0.91 -0.02 -0.48
C 0.47 0.05 0.17
O 1.40 -0.20 -0.84
O 0.61 -0.89 1.22
C 0.30 -2.24 0.88
C 0.81 1.35 0.93
Cl -0.53 1.90 1.94
Br 1.44 2.79 -0.20
H -1.30 2.06 -0.99
H -2.16 0.87 -1.98
H -0.43 1.16 -2.24
H -1.65 -0.03 0.32
H -0.95 -0.98 -0.99
H 2.29 -0.11 -0.48
H 0.73 -2.85 1.67
H -0.78 -2.40 0.86
H 0.74 -2.52 -0.07
H 1.63 1.14 1.60

Transition state (Å), 175 kJ/mol above it:
C -1.05 1.01 -1.79
C -0.70 -0.02 -0.72
C 0.64 0.25 -0.07
O 1.72 -0.03 -0.75
O 0.95 -0.99 1.04
C 0.09 -2.11 1.22
C 0.79 1.44 0.88
Cl -0.59 1.64 1.97
Br 1.13 3.07 -0.11
H -1.27 1.98 -1.36
H -1.92 0.68 -2.34
H -0.22 1.13 -2.49
H -1.49 -0.05 0.04
H -0.62 -1.00 -1.18
H 1.74 -0.96 0.17
H 0.58 -2.80 1.90
H -0.84 -1.76 1.68
H -0.12 -2.61 0.28
H 1.67 1.28 1.48

Product (Å), at 23 kJ/mol:
C -1.24 1.17 -1.97
C -0.55 0.06 -1.18
C 0.77 0.49 -0.60
O 1.83 0.04 -0.96
O 0.99 -1.23 1.56
C 0.13 -2.29 1.93
C 0.81 1.57 0.48
Cl -0.67 1.76 1.42
Br 1.30 3.24 -0.38
H -1.47 2.02 -1.34
H -2.18 0.80 -2.39
H -0.61 1.51 -2.79
H -1.19 -0.27 -0.36
H -0.34 -0.80 -1.82
H 1.66 -1.57 0.96
H 0.64 -3.05 2.52
H -0.66 -1.86 2.54
H -0.33 -2.76 1.06
H 1.62 1.34 1.17

Changing bonds at start, saddle and product (Å; atoms numbered as listed): C3–O5 1.41, 1.70, 2.77; O4–H15 0.96, 1.30, 2.51; O5–H15 2.50, 1.17, 0.96


C=C[Si](C)(F)C(=C)CN → C=C1CNCC[Si]1(C)F

Reactant (Å):
C 1.10 2.17 0.59
C -0.17 1.85 0.89
Si -0.98 0.28 0.34
C -2.52 0.62 -0.63
F -1.40 -0.52 1.66
C 0.21 -0.82 -0.58
C 0.28 -0.76 -1.91
C 1.06 -1.80 0.18
N 1.97 -1.11 1.11
H 1.54 3.11 0.91
H 1.73 1.49 0.04
H -0.75 2.57 1.46
H -3.01 -0.31 -0.92
H -2.29 1.18 -1.54
H -3.22 1.21 -0.04
H 0.96 -1.38 -2.48
H -0.35 -0.09 -2.49
H 0.41 -2.52 0.69
H 1.68 -2.36 -0.52
H 1.43 -0.64 1.83
H 2.54 -1.79 1.59

Transition state (Å), 198 kJ/mol above it:
C 1.43 1.14 0.72
C 0.01 1.25 1.26
Si -1.18 0.23 0.37
C -2.43 0.93 -0.82
F -2.08 -0.65 1.37
C 0.02 -0.92 -0.54
C -0.17 -1.31 -1.80
C 1.30 -1.31 0.16
N 1.72 -0.28 1.15
H 2.12 1.80 1.24
H 1.60 1.22 -0.36
H -0.24 2.16 1.78
H -3.05 0.15 -1.26
H -1.95 1.49 -1.62
H -3.09 1.62 -0.29
H 0.58 -1.89 -2.34
H -1.07 -1.07 -2.34
H 1.17 -2.24 0.72
H 2.10 -1.46 -0.57
H 0.78 -0.03 1.88
H 2.66 -0.46 1.50

Product (Å), at -54 kJ/mol:
C 1.53 0.93 0.98
C 0.06 1.36 1.15
Si -1.06 0.08 0.38
C -2.46 0.78 -0.60
F -1.71 -0.80 1.55
C 0.07 -0.96 -0.67
C -0.25 -1.35 -1.91
C 1.44 -1.26 -0.09
N 1.64 -0.52 1.15
H 2.15 1.42 1.74
H 1.90 1.25 0.00
H -0.10 2.36 0.72
H -3.06 -0.01 -1.06
H -2.10 1.44 -1.38
H -3.13 1.36 0.05
H 0.44 -1.89 -2.54
H -1.23 -1.15 -2.33
H 1.52 -2.32 0.14
H 2.20 -1.02 -0.85
H -0.18 1.43 2.21
H 2.54 -0.76 1.55

Bond lengths, start to saddle to product (Å; atoms in order): N9–H20 1.01, 1.21, 2.87; C1–N9 3.44, 1.52, 1.46; C2–H20 3.11, 1.62, 1.09